[2+2] cycloaddition, calculated (gas phase, no zero-point energy; relative to separate molecules; machine-learned potential, ±0.03 eV)

(reaction energy; eV)
C=P(C)(C)C.COCC(=O)OC → COCC1(OC)CP(C)(C)(C)O1: -0.66
C=C(C)COC.C=P → COCC1(C)CPC1: -1.36
C=P.COCS(C)(=O)=O → COCS1(C)(=O)OCP1: 1.56
C=P(C)(C)C.CC#CCOC → COCC1=C(C)P(C)(C)(C)C1: -1.08
C#[N+][O-].COCc1ccccc1 → COCC1=C[C@H]2C=[N+]([O-])[C@H]2C=C1: 0.49
C=P.COCc1cccs1 → COC[C@]12PC[C@H]1C=CS2: -0.57